Computed barriers and reaction energies (electronic energies, gas phase; reactants and products apart; closed-shell steps only; machine-learned potential)

C[C:1]1=C(O)C=C[CH2:2]B1 → C[CH:1]1B[CH:2]=CC=C1O (rearrangement): broken C2-H3; formed C1-H3; barrier 117 ± 2 kJ/mol, reaction energy 29 ± 2 kJ/mol

C[C:1]1=C([OH:2])C=CCB1 → C[CH:1]1BCC=CC1=[O:2] (rearrangement): broken O2-H3; formed C1-H3; barrier 304 ± 2 kJ/mol, reaction energy 19 ± 2 kJ/mol

CC1=[C:1]([OH:2])[CH:3]=CCB1 → CC1=[C:1]=[C:3]=CCB1.[OH2:2] (loss of water): broken C1-O2, C3-H4; formed O2-H4; barrier 396 ± 2 kJ/mol, reaction energy 328 ± 3 kJ/mol

O=C1O[C@H:1]2C=N[C@@H:2]1[NH:3][PH:4]2 → O=c1o[cH:1]cn[cH:2]1.[NH:3]=[PH:4] (retro-[4+2] cycloaddition): broken C1-P4, C2-N3; barrier 146 ± 3 kJ/mol, reaction energy 142 ± 3 kJ/mol

O=C1O[C@H:1]2C=[N:2][C@@H]1[NH:3][PH:4]2 → O=C1O[CH:1]=C[NH:2]C1[N:3]=[PH:4] (rearrangement): broken C1-P4, N3-H5; formed N2-H5; barrier 243 ± 3 kJ/mol, reaction energy 88 ± 3 kJ/mol

O=[C:1]1O[C@@H]2PN[C@H:3]1N=[CH:2]2 → O=[C:1]1O[C@@H]2PN[CH:3]=N[C@@H:2]21 ([1,3] shift of a group): broken C1-C3; formed C1-C2; barrier 259 ± 9 kJ/mol, reaction energy 4 ± 3 kJ/mol

O=C1[C@@H]2N=C[C@H:2]([O:1]1)[PH:3]N2 → O=C(C1N=C[CH:2]=[P:3]N1)[OH:1] (rearrangement): broken O1-C2, P3-H4; formed O1-H4; barrier 260 ± 3 kJ/mol, reaction energy -68 ± 3 kJ/mol

C1=N[C@H]2[C:2](=[O:1])O[C@@H]1P[NH:3]2 → C1=N[C@H]2[C@@:2]3([OH:1])O[C@@H]1P[N:3]23 (rearrangement): broken N3-H4; formed O1-H4, C2-N3; barrier 282 ± 3 kJ/mol, reaction energy 113 ± 3 kJ/mol

CC[C:1](=O)[S+:2](C)[BH2-:3]C → CC[CH:1]=O.C[S:2][BH:3]C (fragmentation): broken C1-S2, B3-H4; formed C1-H4; barrier 73 ± 2 kJ/mol, reaction energy -32 ± 2 kJ/mol

C[BH2-][S+](C)C([CH2:1]C)=[O:2] → C[BH2-][S+](C)/C(=[CH:1]/C)[OH:2] ([1,3] hydrogen shift): broken C1-H3; formed O2-H3; barrier 328 ± 2 kJ/mol, reaction energy 46 ± 2 kJ/mol

CC(/N=[C:2](\F)CF)=[CH2:1] → CC1=N[C:2](F)(CF)[CH2:1]1 (ring closure (ring of 4)): formed C1-C2; barrier 201 ± 2 kJ/mol, reaction energy 6 ± 2 kJ/mol

C=C(C)/[N:1]=C(\F)[CH2:2]F → C=C(C)[NH:1]/C(F)=[CH:2]/F ([1,3] hydrogen shift): broken C2-H3; formed N1-H3; barrier 293 ± 2 kJ/mol, reaction energy 40 ± 2 kJ/mol

FC/[C:3](F)=N/C(=[CH2:1])[CH3:2] → FC[CH:3](F)N=C1[CH2:1][CH2:2]1 (rearrangement): broken C2-H4; formed C1-C2, C3-H4; barrier 322 ± 2 kJ/mol, reaction energy 99 ± 2 kJ/mol

CC(/N=C(\F)[CH2:2][F:3])=[CH2:1] → C/C(=N/C(F)=[CH2:2])[CH2:1][F:3] ([1,5] shift of a group): broken C2-F3; formed C1-F3; barrier 369 ± 9 kJ/mol, reaction energy 9 ± 2 kJ/mol

OCSON=[CH2:3].S=C[O:1]/[CH:2]=N/Br → OCSO/N=[CH:3]/[CH:2]=N/Br.S=C[OH:1] (exchange): broken O1-C2, C3-H4; formed O1-H4, C2-C3; barrier 356 ± 4 kJ/mol, reaction energy -64 ± 4 kJ/mol

COC[N:1]1[O:2]N=C2C[N:3]2[O:4]1 → C1C(N=[O:2])=[N:3]1.COC[N:1]=[O:4] (retro-[4+2] cycloaddition): broken N1-O2, N3-O4; barrier 76 ± 3 kJ/mol, reaction energy -86 ± 3 kJ/mol

CO[CH2:1][N:2]1ON2CC2=N[O:3]1 → CO/[CH:1]=[N:2]\ON1C/C1=N/[OH:3] (rearrangement): broken C1-H4, N2-O3; formed O3-H4; barrier 184 ± 3 kJ/mol, reaction energy -167 ± 3 kJ/mol

N#CC(=S)C(F)=C=[C:1]1[C@@H:2]2[CH2:3][C@@H:4]12 → N#CC(=S)C(F)=C=[C:1]=[CH:2][CH:4]=[CH2:3] (rearrangement): broken C1-C4, C2-C3; barrier 172 ± 3 kJ/mol, reaction energy -117 ± 3 kJ/mol

CNCOS[NH2:1].F[C:2]1=[CH:3]SCN1 → CNCOS[NH:1][C:2]1(F)NCS[CH2:3]1 (addition): broken N1-H4; formed N1-C2, H4-C3; barrier 193 ± 4 kJ/mol, reaction energy -128 ± 4 kJ/mol